Lowest calculated barriers found (gas phase, no zero-point energy; products apart; closed-shell steps only; from a machine-learned potential)

product, barrier, reaction energy (kcal/mol)

# C[C@@H](S)[C@H]1COCCC1=O
C=C(C(=O)CCO)C(C)S	66 ± 1	9 ± 1
C/C=C1\COCCC1=O.S	67 ± 1	20 ± 1
C[C@@H](S)[C@H]1COCC=C1O	71 ± 1	10 ± 1
CCOCC(=C=O)C(C)S	91 ± 1	24 ± 1
CC=S.O=C1CCOCC1	92 ± 1	23 ± 1
C.O=C1CCOCC1C=S	94 ± 2	21 ± 1


# C=C(N)C(=C=O)NC
CNC1=C(N)CC1=O	13 ± 1	-13 ± 1
CNC(=C=O)C(C)=N	57 ± 1	-8 ± 1
CNC1=C(C)NC1=O	61 ± 1	-6 ± 1
C=N.CC(N)=C=C=O	62 ± 1	14 ± 1
C=C1NC(=O)C1NC	70 ± 1	-14 ± 1